Calculated relative energies of isomers, kcal/mol (gas phase, no zero-point energy; best shapes found; machine-learned potential, ±0.6 kcal/mol)

C=C(C)/C([SiH3])=C/C(C)C  0.0
C=C/C=C(/[SiH3])CC(C)C  0.3
CC/C=C(\[SiH3])C=C(C)C  0.5
C=CC/C([SiH3])=C/C(C)C  5.5
CC(C)/C=C(\[SiH3])C1CC1  10.4